Computed activation energies (gas phase, electronic energies; relative to separate molecules)

product, barrier (kcal/mol)

Start: BrC1(Br)CO1
O=C(Br)CBr	40 ± 1
O=CC(Br)Br	56 ± 2
Start: B1C=CC2=NCN12
C=NC1=NBC=C1	32 ± 1  (ring opening)
C=NB/C=C\C#N	57 ± 1
B1=CC=C2NCN12	95 ± 1  ([1,5] hydrogen shift)
Start: C=C1SN/C1=C/C.C=CCC=C=O
C[C@@H]1C[C@H](CC=C=O)CC2=C1NS2	23 ± 1  ([4+2] cycloaddition)
C[C@@H]1C2=C(CC[C@@H]1CC=C=O)SN2	27 ± 1  ([4+2] cycloaddition)
C=C1SN(CCCC=C=O)/C1=C/C	55 ± 1  (addition)
Start: BC(C)/N=C\F
CC1BN1CF	19 ± 1
[BH3-]CC=[N+]=CF	25 ± 1
BC(C)[N+]#[C-].F	50 ± 1  (loss of hydrogen fluoride)